Computed reactions, easiest found (gas phase, no zero-point energy; products apart, ions in contact; closed-shell steps only; machine-learned potential)

Start: C#CC[O+](C)[B-](F)(F)F
  C=C=C.C=[O+][B-](F)(F)F   ΔE 12 ± 1 kcal/mol   activation energy 46 ± 1 kcal/mol
  C#CCF.COB(F)F   ΔE 30 ± 1 kcal/mol   activation energy 63 ± 1 kcal/mol
  C#CCOB(F)F.CF   ΔE 31 ± 1 kcal/mol   activation energy 66 ± 1 kcal/mol
  C/C=C1/C[O+]1[B-](F)(F)F   ΔE -4 ± 1 kcal/mol   activation energy 75 ± 1 kcal/mol
  C#CC(OC)B(F)F.F   ΔE 49 ± 1 kcal/mol   activation energy 83 ± 1 kcal/mol

* * *

Start: CO/N=C\CN[C@@H]1C[C@@H]1C
  C=C(C)CNC/C=N\OC   ΔE -7 ± 1 kcal/mol   activation energy 69 ± 1 kcal/mol
  C/C=C(/C)NC/C=N\OC   ΔE -13 ± 1 kcal/mol   activation energy 69 ± 2 kcal/mol
  CO/N=C\C[NH2+][C@@H]1[CH-][C@@H]1C   ΔE 68 ± 1 kcal/mol   activation energy 72 ± 1 kcal/mol
  CON[C]CN[C@@H]1C[C@@H]1C   ΔE 40 ± 1 kcal/mol   activation energy 77 ± 1 kcal/mol
  CO/N=C\C/N=C/C(C)C   ΔE -15 ± 1 kcal/mol   activation energy 89 ± 1 kcal/mol

* * *

Start: C=C(C)C(/C=C\O)NP
  C=C(C)/C=C\C=O.NP   ΔE 10 ± 1 kcal/mol   activation energy 31 ± 1 kcal/mol
  CC1(C)OC=CC1NP   ΔE -12 ± 1 kcal/mol   activation energy 50 ± 1 kcal/mol
  C=C(C)[C@@H]1C[C@@H](O)PN1   ΔE -15 ± 1 kcal/mol   activation energy 80 ± 1 kcal/mol
  C=C(C)[C@@H]1NP[C@H]1CO   ΔE 0 ± 1 kcal/mol   activation energy 83 ± 1 kcal/mol

* * *

Start: C=C(C)C(N)(O)CC(C)(C)C
  C=C(C)C(=O)CC(C)(C)C.N   ΔE 1 ± 1 kcal/mol   activation energy 38 ± 1 kcal/mol
  C=C(C)C(=N)CC(C)(C)C.O   ΔE 7 ± 1 kcal/mol   activation energy 49 ± 1 kcal/mol
  CC(C)(C)CC1(N)OC1(C)C   ΔE 4 ± 1 kcal/mol   activation energy 68 ± 1 kcal/mol

* * *

Start: N/C=C(\[O-])F
  F.NC#C[O-]   ΔE 24 ± 1 kcal/mol   activation energy 30 ± 1 kcal/mol
  N[C]C([O-])F   ΔE 42 ± 1 kcal/mol   activation energy 56 ± 1 kcal/mol
  N/C([O-])=C/F   ΔE 15 ± 1 kcal/mol   activation energy 72 ± 1 kcal/mol

* * *

Start: CP(C)CC(N)O
  CP(C)CC=O.N   ΔE 10 ± 1 kcal/mol   activation energy 42 ± 1 kcal/mol
  CP(C)CC=N.O   ΔE 13 ± 1 kcal/mol   activation energy 55 ± 1 kcal/mol
  CP(C)/C=C/N.O   ΔE 12 ± 1 kcal/mol   activation energy 58 ± 1 kcal/mol
  C=CN.CP(C)O   ΔE 8 ± 1 kcal/mol   activation energy 66 ± 1 kcal/mol
  CP(C)/C=C/O.N   ΔE 17 ± 1 kcal/mol   activation energy 70 ± 1 kcal/mol
  CP(C)C(N)CO   ΔE 8 ± 1 kcal/mol   activation energy 86 ± 1 kcal/mol